Calculated reaction energies (gas phase, electronic energies; products apart; from a machine-learned potential, ±0.03 eV)

{"reactant": "CN(/C=C\\O)NC(N)=O", "reactions_ev": [{"product": "C/N=C/C(O)OC(=N)N", "reaction_energy": -0.57, "type": "[3,3] sigmatropic shift"}, {"product": "C/N=C\\C(O)OC(=N)N", "reaction_energy": -0.41, "type": "[3,3] sigmatropic shift"}, {"product": "C=N/C=C\\O.N=C(N)O", "reaction_energy": 0.11}]}